Calculated reactions (electronic energies, gas phase; relative to separate molecules)

reaction, barrier (kcal/mol)
CC(C)C(Br)P(C)C >> Br.CC(C)=CP(C)C  41.4 ± 0.6
CC(C)C(Br)P(C)C >> CC(C)=CBr.CPC  74.0 ± 2.1
C/C(Cl)=C(/C)Cl.C/C(O)=C\P >> C[C@@H](Cl)[C@@](C)(Cl)[C@@](C)(O)C=P  31.3 ± 0.8
C/C(Cl)=C(/C)Cl.C/C(O)=C\P >> CC(=O)[C@@H](P)[C@@](C)(Cl)[C@H](C)Cl  34.6 ± 0.8
C/C(Cl)=C(/C)Cl.C/C(O)=C\P >> CC(=O)[C@@H](P)[C@](C)(Cl)[C@@H](C)Cl  34.8 ± 0.8
C/C(Cl)=C(/C)Cl.C/C(O)=C\P >> C=C(Cl)[C@@](C)(Cl)[C@@](C)(O)CP  40.2 ± 0.8
C/C(Cl)=C(/C)Cl.C/C(O)=C\P >> C=C(Cl)[C@@](C)(Cl)[C@](C)(O)CP  40.8 ± 0.8